[R]C1CC[C+](C)C1: calculated barriers for 21 substituents R (gas phase, electronic energies; lowest routes found)

R = hydroxymethyl: C[C+]1CCC(CO)C1 → OCC1CC[CH+]CC1

barrier, kJ/mol
C[C+]1CCC(S)C1 → SC1CC[CH+]CC1: 133 ± 2
C[C+]1CCC(c2ccc(N)cc2)C1 → Nc1ccc(C2CC[CH+]CC2)cc1: 134 ± 9
C[C+]1CCC(c2ccc(F)cc2)C1 → Fc1ccc(C2CC[CH+]CC2)cc1: 139 ± 4
C[C+]1CCC(c2ccc(C(F)(F)F)cc2)C1 → FC(F)(F)c1ccc(C2CC[CH+]CC2)cc1: 139 ± 5
C[C+]1CCC(C2CCC2)C1 → [CH+]1CCC(C2CCC2)CC1: 141 ± 2
C[C+]1CCC(N(C)C)C1 → CN(C)C1CC[CH+]CC1: 143 ± 3
C=CCC1CC[C+](C)C1 → C=CCC1CC[CH+]CC1: 143 ± 2
C[C+]1CCCC1 → [CH+]1CCCCC1: 144 ± 1
CCC1CC[C+](C)C1 → CCC1CC[CH+]CC1: 144 ± 1
C[C+]1CCC(C(=O)O)C1 → O=C(O)C1CC[CH+]CC1: 147 ± 2
C[C+]1CCC(Br)C1 → BrC1CC[CH+]CC1: 147 ± 2
C[C+]1CCC(C(C)(C)C)C1 → CC(C)(C)C1CC[CH+]CC1: 147 ± 2
C[C+]1CCC(Cl)C1 → ClC1CC[CH+]CC1: 149 ± 2
COC1CC[C+](C)C1 → COC1CC[CH+]CC1: 151 ± 1
C[C+]1CCC(N)C1 → NC1CC[CH+]CC1: 153 ± 2
C[C+]1CCC(CF)C1 → FCC1CC[CH+]CC1: 158 ± 2
C[C+]1CCC(CC#N)C1 → N#CCC1CC[CH+]CC1: 162 ± 3
C[C+]1CCC(CO)C1 → OCC1CC[CH+]CC1: 162 ± 1
C[C+]1CCC(C=O)C1 → O=CC1CC[CH+]CC1: 167 ± 1
C[C+]1CCC(S(C)=O)C1 → CS(=O)C1CC[CH+]CC1: 176 ± 3
C[C+]1CCC(CCO)C1 → OCCC1CC[CH+]CC1: 178 ± 2